Calculated relative energies of isomers, kcal/mol (gas phase, electronic energies; best shapes found)

C/C=C/COC(C)=O < C/C=C\COC(C)=O < C[C@@]12CC[C@@H](CO1)O2 < C=C1OCC(CC)O1
0.0, 1.1 ± 0.3, 2.3 ± 0.3, 15.1 ± 0.3

O=C(Cl)CCl < O=CC(Cl)Cl < O/C(Cl)=C/Cl < ClC1(Cl)CO1
0.0, 13.2 ± 0.4, 18.5 ± 0.3, 33.4 ± 0.3

C=C(O)/C=C(C)\C=C(/C)N < CC(=C=O)C(C)/C=C(\C)N < CC(=N)CC(C)C1=C(O)C1 < C[C@@H](N)[C@H]1[C@H](C)[C@]12CC2=O < C/C(N)=C\C(C)C1=C(O)C1 < C[C@@H](N)[C@H]1[C@H](C)[C@]12C=C2O < C[C@@H]1[C@@H]2[C@@]13C[C@@]3(O)[C@@]2(C)N
0.0, 2.0 ± 0.7, 31.5 ± 0.7, 33.5 ± 0.7, 42.6 ± 0.7, 59.0 ± 0.7, 60.5 ± 0.7

CN(SN)S/C(C=N)=C/N < N/C=C1/SN(SN)CC1N < CN(SN)SC(C=N)C=N < CN1SNC(N)/C(=C\[NH-])[SH+]1
0.0, 1.2 ± 0.7, 14.7 ± 0.7, 46.4 ± 0.7